Loss of hydrogen fluoride, calculated (electronic energies, gas phase; products apart; closed-shell steps only; machine-learned potential, ±0.6 kcal/mol)

(barrier, reaction energy; kcal/mol)
COC(=O)[C@@H]1[C@H](O)[C@]1(C)F>>C=C1[C@H](C(=O)OC)[C@@H]1O.F  72.1  23.1
NC1=CCCC1(N)F>>F.NC1=CCC=C1N  38.4  15.0
FCC1C=CON=C1>>C=C1C=CON=C1.F  61.2  2.1
CC[C@@](C)(NC)[C@](C)(O)F>>C=C(O)C(C)(CC)NC.F  54.1  16.0
COC1(F)CCN(C)C=C1Cl>>COC1=CCN(C)C=C1Cl.F  44.3  18.2
C[C@@]1(CF)C[C@@H]1F>>CC1(CF)C=C1.F  78.8  36.4
CS[C@@H](CO)[C@@H](O)F>>CSC(C=O)CO.F  46.5  12.7
CSC(F)(CN)CC=O>>CS/C(=C\N)CC=O.F  53.1  6.4
CC[C@@H](F)[C@@](C)(Cl)OC>>C/C=C\C(C)(Cl)OC.F  68.2  15.5
CC/C(C)=C/C(C)F>>C/C=C(C)\C=C\C.F  64.7  9.7
CCC(=O)C(N)(F)P>>CCC(=O)C(N)=P.F  34.3  2.8
CO/C=C(/C)C(C)(F)Br>>C=C(Br)/C(C)=C\OC.F  60.2  15.3
C[C@@H]1CC(=N)CN1[C@H](O)F>>CC1CC(=N)CN1C=O.F  20.4  -3.2